Loss of methylamine, calculated (gas phase, electronic energies; closed-shell steps only; ±0.03 eV)

barrier in eV
CNC(O)/C=C/SC | CN.CS/C=C/C=O | 1.59
CCNC(CO)NC | CC/N=C/CO.CN | 2.38
CNC(=O)C#CCO | CN.O=C=C=C=CO | 3.04
CNC1(C)CNOC1 | CC1=CNOC1.CN | 3.06
CN[C@@H](C)[C@H](F)OO | C=CC(F)OO.CN | 3.09
CCC(CCC(=N)Br)NC | C/C=C\CCC(=N)Br.CN | 3.11
CNN(C)C(F)C(=O)SC=O | C=NC(F)C(=O)SC=O.CN | 3.39